Calculated relative energies of isomers, kcal/mol (gas phase, no zero-point energy; best shapes found; from a machine-learned potential, ±0.6 kcal/mol)

CCC1(F)CS1 < CC/C(F)=C\S < CCC(F)C=S
0, 3, 4

C=CC1(C)B(C)C=CCC1=C < C=CC1(C)B(C)C(=C)CC1=C < C=C[C@@]12C[C@]1(C)[C@H]1C[C@H]1B2C < C=C[C@@]1(C)B(C)[C@@H]2C[C@@H]2C1=C < C#C[C@H]1C[C@H]1B(C)/C(C)=C/C < C=C=C(C)C(=C)[C@H]1C[C@H]1BC
0, 6, 8, 10, 36, 40

CC[C@@H](C)[Si@H](O)SNS < CCC(C)SNS[SiH2]O < CCC(C)([SiH2]O)SNS < CCC(CSNS)[SiH2]O < CCC(C)[S+](NS)[SiH2][O-]
0, 2, 19, 22, 36

CC1=C(C)OC(F)C1 < C[C@H]1C[C@@H]1CC(=O)F < C=C1O[C@H](F)C[C@H]1C ≈ CC1(C)C=CC(F)O1 < C=C1C[C@@H](F)O[C@@H]1C < C[C@@]12C[C@@H]1C[C@@H](F)O2 < C[C@@]1(F)C[C@@H]1CC=O ≈ C[C@@]12C[C@@H]1[C@@H](F)CO2 < C[C@@]1(O)C[C@@H]1/C=C\F < C=C1C[C@@H]1C[C@H](O)F
0, 2, 3, 3, 6, 14, 21, 21, 31, 34